Easiest reactions found, calculated (gas phase, no zero-point energy; reactants and products apart; closed-shell steps only; ±0.6 kcal/mol)

reaction, barrier, reaction energy (kcal/mol)
CCC1=C(O)[SiH2]C=NNC1 -> C/C=C1/CNN[C@@H]2[SiH2][C@]12O | 57.1 | 31.7
CCC1=C(O)[SiH2]C=NNC1 -> CCC1=C([O-])[SiH]=CN=[NH+]C1.[H][H] | 61.5 | 58.9
CCC1=C(O)[SiH2]C=NNC1 -> C.C=C1CNN=C[SiH2]C1=O | 67.4 | 15.6
CCC(C)(C)C(O)[SiH2]C -> CCC(C)(C)C[SiH](C)O | 54.5 | -46.5
CCC(C)(C)C(O)[SiH2]C -> CCC(C)C.C[SiH2]C=O | 89.5 | 17.9
CCC(C)(C)C(O)[SiH2]C -> C[SiH2]CCC(C)(C)CO | 90.0 | -3.9
CC/C(F)=C/S.NOC(=S)Br -> CC[C@@](F)(C=S)S[C@H](Br)ON | 28.3 | -10.0
CC/C(F)=C/S.NOC(=S)Br -> CC/C(F)=C/SC(S)(Br)ON | 35.2 | -8.2
CC/C(F)=C/S.NOC(=S)Br -> C/C=C(\F)[C@@H](S)[C@](S)(Br)ON | 36.9 | -10.2
C/C=C(/C)C(C)(F)NC -> C=C(NC)/C(C)=C\C.F | 34.2 | 15.1
C/C=C(/C)C(C)(F)NC -> C=C/C(C)=C(\C)F.CN | 59.5 | 22.3
C/C=C(/C)C(C)(F)NC -> C=C(F)/C(C)=C\C.CN | 75.5 | 25.6
C/C=C(/C)C(C)(F)NC -> C.C=C/C(C)=C(/F)NC | 81.9 | 21.0
C/C=C(/C)C(C)(F)NC -> C[C@@H]1CN[C@@](C)(F)[C@@H]1C | 102.8 | -18.0